Easiest reactions found, calculated (gas phase, electronic energies; relative to separate molecules; products apart, ions in contact; closed-shell steps only; machine-learned potential)

Start: CN(C)OCON
* CNC.NOC=O, ΔE -35.3 ± 0.5 kcal/mol; barrier 55.8 ± 2.1 kcal/mol  (loss of dimethylamine)
* C=NC.NOCO, ΔE -18.1 ± 0.5 kcal/mol; barrier 58.1 ± 0.5 kcal/mol

Start: C[C@@]1(N)CCC[C@H]1O
* CC1(N)C=CCC1.O, ΔE 11.2 ± 0.6 kcal/mol; barrier 67.7 ± 0.6 kcal/mol  (loss of water)
* CC1=C(O)CCC1.N, ΔE 9.5 ± 0.6 kcal/mol; barrier 73.0 ± 0.6 kcal/mol  (loss of ammonia)
* CCCC(C)(N)C=O, ΔE 5.0 ± 0.6 kcal/mol; barrier 83.7 ± 0.6 kcal/mol
* C.N=C1CCCC1O, ΔE 11.4 ± 0.6 kcal/mol; barrier 85.2 ± 2.1 kcal/mol  (loss of methane)
* CC(N)CCCC=O, ΔE 6.8 ± 0.6 kcal/mol; barrier 97.0 ± 0.6 kcal/mol
* C[C@@]1(N)CC[C@@H](O)C1, ΔE 0.0 ± 0.6 kcal/mol; barrier 98.0 ± 0.6 kcal/mol
* C=C(N)C(O)CCC, ΔE 11.5 ± 0.6 kcal/mol; barrier 105.4 ± 0.6 kcal/mol

Start: C=C(N)/C(O)=C(\N)O
* C/C(N)=C(/O)C(=N)O, ΔE -12.1 ± 0.6 kcal/mol; barrier 19.3 ± 0.6 kcal/mol  ([1,5] hydrogen shift)
* C/C(N)=C(\O)C(N)=O, ΔE -27.5 ± 0.6 kcal/mol; barrier 30.5 ± 0.6 kcal/mol
* C=C(N)/C(O)=C(\[NH3+])[O-], ΔE 18.2 ± 0.6 kcal/mol; barrier 40.3 ± 0.6 kcal/mol  ([1,3] hydrogen shift)
* C=C=C(O)C(=N)O.N, ΔE 24.6 ± 0.6 kcal/mol; barrier 46.7 ± 0.6 kcal/mol  (loss of ammonia)
* NC1(O)CC([NH3+])=C1[O-], ΔE 40.6 ± 0.6 kcal/mol; barrier 71.1 ± 0.6 kcal/mol
* C=C(N)C(O)=C=N.O, ΔE 32.2 ± 0.6 kcal/mol; barrier 73.4 ± 0.6 kcal/mol  (loss of water)

Start: CCC1C=NO1.NC(S)=C=C=S
* CC[C@@H]1ON[C@@H]1SC#CC(=N)S, ΔE -1.5 ± 0.8 kcal/mol; barrier 11.8 ± 0.8 kcal/mol  (addition)
* CCC(O)/C=N\C(=C=S)C(=N)S, ΔE -56.3 ± 0.9 kcal/mol; barrier 41.5 ± 2.2 kcal/mol
* CCC1=C[N-]O1.NC(S)=C=C=[SH+], ΔE 51.7 ± 2.2 kcal/mol; barrier 56.3 ± 2.8 kcal/mol  (hydrogen transfer between molecules)

Start: CC(S)CC(=O)C=C=N
* CC(S)C/C(O)=C/C#N, ΔE -15.7 ± 0.6 kcal/mol; barrier 26.8 ± 0.6 kcal/mol  ([1,5] hydrogen shift)
* CC1CC(=O)CC(=N)S1, ΔE -24.4 ± 0.6 kcal/mol; barrier 44.2 ± 0.7 kcal/mol
* C=C(O)C=C=N.CC=S, ΔE 36.9 ± 0.6 kcal/mol; barrier 44.9 ± 0.7 kcal/mol
* CC1CC(O)=CC(=N)S1, ΔE -21.0 ± 0.6 kcal/mol; barrier 50.9 ± 0.6 kcal/mol
* C=C(C)S.N=CC=C=O, ΔE 23.4 ± 0.6 kcal/mol; barrier 54.7 ± 2.1 kcal/mol
* CC(S)CC(O)=C=C=N, ΔE 22.6 ± 0.6 kcal/mol; barrier 58.6 ± 0.6 kcal/mol  ([1,3] hydrogen shift)
* C/C=C/C(=O)C=C=N.S, ΔE 20.8 ± 0.6 kcal/mol; barrier 65.5 ± 0.6 kcal/mol  (loss of hydrogen sulfide)
* CC(S)/C=C(\O)C=C=N, ΔE 13.7 ± 0.6 kcal/mol; barrier 67.4 ± 0.6 kcal/mol  ([1,3] hydrogen shift)
* CC(=O)C=C=N.CC=S, ΔE 22.9 ± 0.6 kcal/mol; barrier 87.1 ± 0.6 kcal/mol
* C.N=C=CC(=O)CC=S, ΔE 22.6 ± 0.6 kcal/mol; barrier 91.8 ± 2.1 kcal/mol  (loss of methane)

Start: C=NC(C)(CC)CNO
* C=NO.CC/C(C)=N/C, ΔE 8.5 ± 0.6 kcal/mol; barrier 46.2 ± 0.6 kcal/mol
* C=NO.C=[NH+][C-](C)CC, ΔE 41.4 ± 0.6 kcal/mol; barrier 56.6 ± 0.7 kcal/mol
* C/N=C(\C)CNO.C=C, ΔE 22.1 ± 0.6 kcal/mol; barrier 58.5 ± 0.6 kcal/mol  (loss of ethylene)
* CC1(CNO)CCCN1, ΔE -14.3 ± 0.6 kcal/mol; barrier 91.5 ± 0.6 kcal/mol

Start: CC[C@@](Cl)(CON)[C@@H](C)N
* CC/C(=C/ON)C(C)N.Cl, ΔE 20.7 ± 0.7 kcal/mol; barrier 45.6 ± 0.7 kcal/mol  (loss of hydrogen chloride)
* CC/C(CON)=C(/C)N.Cl, ΔE 14.0 ± 0.7 kcal/mol; barrier 56.3 ± 0.7 kcal/mol  (loss of hydrogen chloride)
* C=CC(Cl)(CC)CON.N, ΔE 17.9 ± 0.7 kcal/mol; barrier 71.5 ± 0.7 kcal/mol  (loss of ammonia)
* C.CCC(Cl)(C=N)CON, ΔE 16.5 ± 0.7 kcal/mol; barrier 84.7 ± 2.1 kcal/mol  (loss of methane)
* CC=N.CCC(Cl)CON, ΔE 18.6 ± 0.7 kcal/mol; barrier 99.4 ± 0.7 kcal/mol

Start: CC[C@@]1(F)N[C@@H]1C
* C[CH-]/[NH+]=C(/F)CC, ΔE 31.6 ± 0.5 kcal/mol; barrier 49.9 ± 0.6 kcal/mol  (ring opening)
* CCC1=NC1C.F, ΔE 19.6 ± 0.5 kcal/mol; barrier 53.5 ± 0.5 kcal/mol  (loss of hydrogen fluoride)
* CCC(=N)C(C)F, ΔE -13.2 ± 0.5 kcal/mol; barrier 62.3 ± 0.5 kcal/mol
* C=CC(N)(F)CC, ΔE -13.9 ± 0.5 kcal/mol; barrier 62.6 ± 0.5 kcal/mol
* C/C=C(/F)C(C)N, ΔE -6.6 ± 0.5 kcal/mol; barrier 75.9 ± 0.5 kcal/mol
* C/C=N/C(F)CC, ΔE -12.9 ± 0.5 kcal/mol; barrier 77.6 ± 0.5 kcal/mol
* CC[C@@H]1N[C@]1(C)F, ΔE -0.1 ± 0.5 kcal/mol; barrier 111.1 ± 0.5 kcal/mol